Loss of propene, calculated (electronic energies, gas phase; products apart; closed-shell steps only; from a machine-learned potential, ±2 kJ/mol)

barrier, reaction energy in kJ/mol
- CC=C=C(OC)OCCC → C/C=C\C(=O)OC.C=CC: 163, -112
- C=CCC(NC)/C(C)=C/C → C/C=C(C)/C=N\C.C=CC: 431, 78
- CC(C)CS(C)(=O)=O → C=CC.C=S(C)(=O)O: 362, 296
- CC=C=C(OC)OCCC → C/C=C/C(=O)OC.C=CC: 162, -119
- CC(C)O/C(N)=C\O → C=CC.NC(=O)CO: 156, -29
- C/C=C(\S)NC(C)C → C/C=C(/N)S.C=CC: 325, 84